Computed activation energies (gas phase, electronic energies; relative to the pair in contact; closed-shell steps only)

From C=NCCCO.[Br-]

| product | barrier (kJ/mol) |
|---|---|
| C=N.[O-]CCCBr | 367 ± 9 |
| C=CO.C=NC.[Br-] | 405 ± 2 |